Lowest calculated barriers found (gas phase, no zero-point energy; reactants and products apart; from a machine-learned potential, ±0.018 eV)

Reactant: C=CC(C)C.Cl
Product: CC(C)C(C)Cl
Barrier: 1.43 eV
Reaction energy: -0.93 eV

Reactant: C=CC(C)C.Cl
Product: CC(C)CCCl
Barrier: 1.78 eV
Reaction energy: -0.83 eV

Reactant: C=CC(C)C.Cl
Product: C.C=CC(C)Cl
Barrier: 2.94 eV
Reaction energy: +0.07 eV

Reactant: C=CC(C)C.Cl
Product: C=CCl.CCC
Barrier: 3.54 eV
Reaction energy: +0.32 eV

Reactant: C=CC(C)C.Cl
Product: C=C(Cl)C(C)C.[H][H]
Barrier: 4.00 eV
Reaction energy: +0.67 eV